Calculated reactions, lowest barriers found (gas phase, electronic energies; products apart)

C=C1CC12NN2
- C=C=C.N=C=N: barrier 31.3 ± 2.1 kcal/mol   ΔE -36.9 ± 0.5 kcal/mol
- C=C1C[C-]1[NH+]=N: barrier 43.6 ± 2.0 kcal/mol   ΔE 5.6 ± 0.4 kcal/mol  (ring opening)
- C=C(C)C1=NN1: barrier 81.5 ± 0.5 kcal/mol   ΔE -25.0 ± 0.4 kcal/mol